Isomers by computed energy, kcal/mol (gas phase, no zero-point energy; best shapes found; ±0.6 kcal/mol)

isomer,energy
CCC(=O)C=C=N,0.0
CCc1ccno1,3.9
CC=C=C/C=N\O,46.7
C1=CC2(CC2)ON1,52.2
C/C=C1/C=C[N-][OH+]1,76.3

---

isomer,energy
C[C@H]1C[C@H](P)[C@@]1(C)F,0.0
C[C@@H](CC=P)[C@H](C)F,0.3
C=C(F)C(C)CCP,1.4

---

isomer,energy
CNC(C)(CN)SC,0.0
CNC(CN)CSC,2.3
C[NH+](C)C(C)([S-])CN,14.4

---

isomer,energy
Sc1cc(-c2ccco2)on1,0.0
O=CC=C=Cc1cc(S)no1,30.2
[S-]C1=NO/C(=C2\C=CC=[O+]2)C1,34.7

---

isomer,energy
C=CSC(=O)/C(=C/C)NPC,0.0
CP/N=C1\[C@H](C)O[C@]12S[C@@H]2C,19.3
C=CSC1=C(NPC)C(C)O1,33.1

---

isomer,energy
OCc1cc(Br)no1,0.0
C=C1ON=C(Br)C1O,18.1
OCC1=C=C(Br)NO1,56.1
O/C=C1/C=C(Br)[N-][OH+]1,69.4
O/C=C1\C=C(Br)[N-][OH+]1,71.1